Easiest reactions found, calculated (electronic energies, gas phase; products apart)

Start: C=CC(=C)[Si](C)(O)CO
  C[Si](O)(CO)C1=CCC1   reaction energy 9.3 ± 0.6 kcal/mol   activation energy 44.8 ± 0.7 kcal/mol
  C=C[C@H]1COC[Si@]1(C)O   reaction energy -3.2 ± 0.6 kcal/mol   activation energy 63.1 ± 0.6 kcal/mol
  C/C=C1\COC[Si]1(C)O   reaction energy -5.5 ± 0.6 kcal/mol   activation energy 64.6 ± 0.6 kcal/mol
  C=C[C@]1(C)[C@H](O)[Si@@]1(C)O   reaction energy 20.3 ± 0.6 kcal/mol   activation energy 67.6 ± 2.1 kcal/mol
  C=CC(=C)[Si](C)([O-])[OH+]C   reaction energy 14.7 ± 0.6 kcal/mol   activation energy 68.5 ± 0.6 kcal/mol
  C=C1CCO[Si]1(C)CO   reaction energy 0.8 ± 0.6 kcal/mol   activation energy 82.8 ± 0.6 kcal/mol


Start: C/C=C/C/P(=[NH+]/N)=C(/O)[S-]
  C=CC(C)S/C(O)=P/NN   reaction energy 16.8 ± 0.7 kcal/mol   activation energy 29.3 ± 0.7 kcal/mol
  C/C=C/C[PH](=[NH+]N)C(=O)[S-]   reaction energy 6.7 ± 0.7 kcal/mol   activation energy 40.4 ± 0.7 kcal/mol
  CC1CCP(=[NH+]N)=C([O-])S1   reaction energy -15.5 ± 0.7 kcal/mol   activation energy 45.1 ± 0.7 kcal/mol
  CCC1CP(=C(O)[S-])=[NH+]N1   reaction energy -13.9 ± 0.7 kcal/mol   activation energy 69.8 ± 0.7 kcal/mol


Start: CC(=O)C(O)/C(N)=C/F
  C=C([O-])C(O)C(=[NH2+])CF   reaction energy 34.2 ± 0.7 kcal/mol   activation energy 49.2 ± 0.6 kcal/mol
  C[C]O.N/C(C=O)=C\F   reaction energy 69.7 ± 0.6 kcal/mol   activation energy 63.5 ± 0.6 kcal/mol
  C/C(O)=C(O)/C(N)=C/F   reaction energy 12.2 ± 0.6 kcal/mol   activation energy 73.1 ± 0.6 kcal/mol
  CC(=O)[C@]1(O)[C@@H](F)[C@H]1N   reaction energy 14.6 ± 0.7 kcal/mol   activation energy 73.6 ± 0.6 kcal/mol
  CC=O.N/C(C=O)=C\F   reaction energy 18.8 ± 0.6 kcal/mol   activation energy 104.0 ± 0.6 kcal/mol